Easiest reactions found, calculated (gas phase, electronic energies; products apart; closed-shell steps only; machine-learned potential)

product, barrier, reaction energy (kJ/mol)

# NCCC(Cl)CO
Cl.NCCCC=O	217 ± 2	38 ± 2  (loss of hydrogen chloride)
Cl.NC/C=C\CO	231 ± 2	100 ± 2  (loss of hydrogen chloride)
Cl.NCC/C=C/O	258 ± 2	77 ± 2  (loss of hydrogen chloride)
NCC(CO)CCl	309 ± 2	11 ± 2
C=C(Cl)CCN.O	323 ± 2	58 ± 2  (loss of water)
C=O.NCCCCl	411 ± 2	92 ± 2  (loss of formaldehyde)
NCCC(Cl)C=O.[H][H]	411 ± 2	111 ± 2  (loss of hydrogen)
NCCCC(O)Cl	481 ± 2	-10 ± 2
# C=CCC(Cl)CC(C)=O
CC1=C[C@H](Cl)C[C@H](C)O1	210 ± 3	-31 ± 3
C[C@]1(O)CC=C[C@H](Cl)C1	217 ± 3	-40 ± 3
C=C/C=C/CC(C)=O.Cl	225 ± 3	65 ± 3  (loss of hydrogen chloride)
C=CC/C=C/C(C)=O.Cl	234 ± 3	74 ± 3  (loss of hydrogen chloride)
C=CC.CC(=O)/C=C/Cl	246 ± 3	105 ± 3  (loss of propene)
C=CCC(Cl)CC(=C)O	293 ± 3	53 ± 3  ([1,3] hydrogen shift)
C=CCC(Cl)/C=C(/C)O	319 ± 3	39 ± 3
C=C1C[C@H](Cl)C[C@@]1(C)O	325 ± 3	-19 ± 3
# FC(F)(F)c1ccc(CCCl)cc1
C=Cc1ccc(C(F)(F)F)cc1.Cl	263 ± 4	71 ± 4  (loss of hydrogen chloride)
FC(F)(F)C1=CCC(CCCl)=C=C1	462 ± 4	313 ± 4
# CC(Cl)B(O)O
C=CB(O)O.Cl	227 ± 2	85 ± 2  (loss of hydrogen chloride)
CC1OB1O.Cl	284 ± 2	214 ± 2  (loss of hydrogen chloride)
CCCl.O=BO	314 ± 2	112 ± 2
C=CCl.OBO	318 ± 2	157 ± 2
# COCC(Cl)CCF
CO/C=C/CCF.Cl	253 ± 2	65 ± 2  (loss of hydrogen chloride)
COC/C=C\CF.Cl	266 ± 2	96 ± 2  (loss of hydrogen chloride)
C=CC(Cl)COC.F	268 ± 2	60 ± 2  (loss of hydrogen fluoride)
C=C(Cl)CCF.CO	303 ± 2	69 ± 2  (loss of methanol)
C.O=CC(Cl)CCF	378 ± 9	10 ± 2  (loss of methane)
C[C@H](F)C[C@@H](Cl)CO	452 ± 2	-61 ± 2
# CC(=O)CC(Cl)Oc1ccccc1
CC(=O)/C=C/Oc1ccccc1.Cl	172 ± 4	70 ± 4  (loss of hydrogen chloride)
CC(=O)/C=C/Cl.O=C1C=CC=CC1	248 ± 4	152 ± 4
# CC(=O)OCC(Cl)Cc1ccccc1
C=C(Cl)Cc1ccccc1.CC(=O)O	240 ± 4	61 ± 4  (loss of acetic acid)
CC(=O)OC/C=C/c1ccccc1.Cl	241 ± 4	74 ± 4  (loss of hydrogen chloride)
CC(=O)O[C@H]1[C@@H]2C=CC=C[C@H]2C[C@H]1Cl	508 ± 4	92 ± 4
# O=CCC(Cl)c1ccc(Cl)cc1
ClC1=C[C@H]2C3=C[C@@H]1O[C@@H]2C[C@H]3Cl	255 ± 4	198 ± 4
O[C@H]1CC(Cl)=C2C=CC(Cl)=C[C@H]21	299 ± 4	81 ± 4
C=C(Cl)c1ccc(Cl)cc1.C=O	303 ± 4	123 ± 4  (loss of formaldehyde)
O=C1C[C@H](Cl)C2=CCC(Cl)=C[C@H]12	340 ± 4	47 ± 4
O=C1C[C@H](Cl)C2=C[C@H]1C(Cl)=CC2	378 ± 4	249 ± 4
# C#CCC(C)Cl
C#C/C=C/C.Cl	242 ± 2	72 ± 2  (loss of hydrogen chloride)
C#CCC=C.Cl	249 ± 2	92 ± 2  (loss of hydrogen chloride)
C=C=C.C=CCl	267 ± 2	119 ± 2
CC1C/C1=C/Cl	308 ± 2	27 ± 2
C#CCCCCl	323 ± 2	8 ± 2
C#CC(C)CCl	324 ± 2	8 ± 2
C=C1CC1(C)Cl	446 ± 2	29 ± 2
# CC(=O)NC(C)Cl
C/C=N/C(C)=O.Cl	141 ± 2	100 ± 2  (loss of hydrogen chloride)
C/C(O)=N\C(C)Cl	188 ± 2	52 ± 2  ([1,3] hydrogen shift)
C=C/N=C(/C)O.Cl	218 ± 2	134 ± 2  (loss of hydrogen chloride)
C=CCl.CC(=N)O	275 ± 2	147 ± 2
C=C(O)NC(C)Cl	286 ± 2	97 ± 2  ([1,3] hydrogen shift)
C.CC(Cl)N=C=O	363 ± 2	75 ± 2  (loss of methane)
C.CC(=O)/N=C\Cl	448 ± 2	118 ± 2  (loss of methane)
# CSCC(Cl)c1ccccc1
CS/C=C/c1ccccc1.Cl	218 ± 3	58 ± 3  (loss of hydrogen chloride)
# CC(Cl)CCl
C=CCCl.Cl	250 ± 1	92 ± 1  (loss of hydrogen chloride)
C/C=C\Cl.Cl	256 ± 1	82 ± 1  (loss of hydrogen chloride)
C=C(C)Cl.Cl	278 ± 1	75 ± 1  (loss of hydrogen chloride)
ClCCCCl	328 ± 2	6 ± 1
CCC(Cl)Cl	354 ± 2	14 ± 1